Calculated reaction energies (gas phase, electronic energies; products apart; closed-shell steps only; ±3 kJ/mol)

Reactions of CC1=C[C@H]([C@@H](Cl)C(=S)Cl)C1

| product | reaction energy (kJ/mol) |
|---|---|
| C=C(C)/C=C\C(Cl)C(=S)Cl | -16 |
| CC1(S/C(Cl)=C\Cl)C=CC1 | 42 |
| CC1=C[C@@H]2[C@H]1[C@@](S)(Cl)[C@@H]2Cl | 32 |
| CC1=CC(C(Cl)=C=S)C1.Cl | 101 |
| C[C@@]12C[C@@H](C1)C(Cl)=C(Cl)S2 | -69 |

* * *

Reactions of C=C(CCCSC)NN

| product | reaction energy (kJ/mol) |
|---|---|
| CSCCC/C(C)=N\N | -44 |
| N[NH2+][C-]1CCCSCC1 | 225 |

* * *

Reactions of C=NC#CCC=O

| product | reaction energy (kJ/mol) |
|---|---|
| C=Nc1ccco1 | -164 |
| C=C=C(C=O)N=C | -20 |
| C=NC1=C=CCO1 | 104 |
| C=[N+]=C=C/C=C/[O-] | 21 |
| CN=C=C=CC=O | -1 |
| C=C=C=NCC=O | 20 |

* * *

Reactions of C[C@H](O)[C@]1(O)C[C@@H]1ON

| product | reaction energy (kJ/mol) |
|---|---|
| C[C@H](O)C(=O)[C@H](C)ON | -82 |
| C[C@H](O)C1=C[C@@H]1ON.O | 148 |
| CC(O)C1=C(ON)C1.O | 183 |

* * *

Reactions of C=C(C)CN(C)C(F)OC

| product | reaction energy (kJ/mol) |
|---|---|
| C=C(C)C.C=NC(F)OC | 76 |
| C/N=C(/F)OC.C=C(C)C | 50 |
| C=C(C)CN(C)CF.C=O | 79 |
| CO[C@H](F)N1CC[C@@H](C)C1 | -65 |
| C.C=C(C)CN(C)C(=O)F | -84 |

* * *

Reactions of CC(=O)[C@]1(C)C[C@@]1(S)Cl

| product | reaction energy (kJ/mol) |
|---|---|
| CC(=O)C1(C)CC1=S.Cl | 84 |
| CC(=O)C(C)(C)C(=S)Cl | -54 |
| CC(=O)C(C)CC(=S)Cl | -53 |